Lowest calculated barriers found (gas phase, electronic energies; from a machine-learned potential)

product, reaction energy, barrier (kJ/mol)

**O=C[C@@]1([SiH3])C=C[C@H]1S**
O=C/C([SiH3])=C\C=C\S	-71 ± 2	75 ± 2  (ring opening)
O=C/C([SiH3])=C/C=C\S	-76 ± 2	133 ± 2  (ring opening)
O=C[C@@]1([SiH3])C[C@H]2S[C@H]21	-26 ± 2	240 ± 2
C=CC(S)C([SiH3])=C=O	-61 ± 2	268 ± 9